Partners for c1ccoc1: lowest calculated barriers found (gas phase, no zero-point energy; relative to the pair in contact; products in contact; machine-learned potential)

| partner | products | barrier (kcal/mol) | reaction energy (kcal/mol) |
|---|---|---|---|
| hydroperoxide ion | OO.[c-]1ccco1 | 2.6 ± 0.3 | +0.5 ± 0.3 |
| nitrite | O=NO/C=C/C=C\[O-] | 44.6 ± 0.6 | +16.1 ± 0.7 |
| cyanomethanide | CC#N.[c-]1ccco1 | 13.7 ± 0.6 | +7.9 ± 0.6 |
| azide ion | C1=C[C@H]2N=N[N-][C@H]2O1 | 37.4 ± 0.6 | +10.3 ± 0.6 |
| acetylium | C1=CC[O+]=C1.C=C=O | 19.6 ± 0.3 | +10.4 ± 0.3 |
| chloride | [O-]/C=C\C=C\Cl | 48.6 ± 0.4 | +25.7 ± 0.4 |
| methaniminium | NCC1C=CC=[O+]1 | 2.3 ± 0.5 | -1.7 ± 0.5 |
| hydronium | O.c1cc[oH+]c1 | 4.2 ± 0.2 | -6.3 ± 0.2 |
| hydroxide | O.[c-]1ccco1 | 2.2 ± 0.2 | -1.2 ± 0.2 |
| methoxymethyl cation | C=O.C[o+]1cccc1 | 50.7 ± 0.3 | +8.8 ± 0.3 |
| bromide | [O-]/C=C\C=C\Br | 50.7 ± 0.4 | +32.1 ± 0.5 |
| methoxide | CO.[c-]1ccco1 | 3.1 ± 0.3 | +1.9 ± 0.3 |
| ammonium | C1=CC[O+]=C1.N | 17.7 ± 0.4 | +14.8 ± 0.4 |